Calculated reaction energies (gas phase, no zero-point energy; products apart; ±0.6 kcal/mol)

From CB(N)CC/C(N)=C/S

| product | reaction energy (kcal/mol) |
|---|---|
| CB(N)CCC(=[NH2+])C[S-] | +16.3 |
| CB(N)CCC(=N)CS | +1.4 |
| CB(N)CCC(=N)C=S.[H][H] | +34.9 |
| CB(N)[C@H]1C[C@@]1(N)CS | +10.6 |
| C.N=BCC/C(N)=C/S | +31.5 |
| CB=N.CC/C(N)=C/S | +30.9 |